Loss of hydrogen chloride, calculated barrier and reaction energy (gas phase, no zero-point energy; products apart; closed-shell steps only)

(barrier, reaction energy; kcal/mol)
C/C=C(\C)OC(C)CCl | C=C(C)O/C(C)=C/C.Cl | 63.3 ± 0.6 | 15.9 ± 0.6
F[C@]12S[C@@]1(Cl)N[C@H]2Cl | Cl.Fc1cnc(Cl)s1 | 42.9 ± 2.1 | -27.7 ± 0.6
CC/N=C(\CCl)OC(=O)OC | C=C(/N=C\C)OC(=O)OC.Cl | 61.8 ± 0.8 | 16.1 ± 0.8
CC1=C(Cl)C(Cl)N1 | CC1=C(Cl)C=N1.Cl | 46.5 ± 0.6 | 44.8 ± 0.5
CC(Cl)/C=C/C=C(/O)Cl | C=C/C=C/C=C(/O)Cl.Cl | 48.2 ± 0.7 | 16.1 ± 0.6
C[C@@H](Cl)[C@@](O)(F)O[C@H](C)N | C=C[C@@](O)(F)O[C@H](C)N.Cl | 66.5 ± 0.7 | 25.3 ± 0.7
C=CCCC(Cl)CC | C=CC/C=C/CC.Cl | 55.2 ± 0.6 | 20.7 ± 0.6
C[C@@]1(Cl)N[C@H](O)[C@]1(C)O | C=C1N[C@H](O)[C@]1(C)O.Cl | 20.8 ± 0.6 | 21.1 ± 0.6
ClCC1(Cl)CCCC1 | Cl.ClC[C@]12CC[C@H]1C2 | 74.8 ± 0.6 | 46.9 ± 0.6
C[C@H]1C[C@](Cl)(CF)CC1=O | CC1C/C(=C/F)CC1=O.Cl | 62.2 ± 0.7 | 19.3 ± 0.7
C[C@H]1OC[C@@H](C)[C@](O)(Cl)O1 | C[C@H]1OC[C@@H](C)C(=O)O1.Cl | 25.3 ± 0.7 | 3.5 ± 0.7
C[C@@]1(Cl)N[C@H](O)[C@]1(C)O | CC(=N)C(C)(O)C=O.Cl | 13.2 ± 0.6 | 4.7 ± 0.6
O/C(Cl)=C1/SC1Cl | Cl.O=C=C1SC1Cl | 51.9 ± 0.5 | 14.0 ± 0.5
CC(O)(Cl)CO | C=C(O)CO.Cl | 37.5 ± 0.4 | 23.6 ± 0.4
C=C1CSCC[C@H]1[C@@H](F)Cl | C=C1CSCC/C1=C/F.Cl | 58.1 ± 0.7 | 17.7 ± 0.7